Computed reactions, easiest found (gas phase, electronic energies; reactants and products apart; closed-shell steps only; machine-learned potential)

reaction, barrier, reaction energy (kcal/mol)
CNC(=O)C(N)B(O)O -> CN/C(=C/N)OB(O)O | 36.9 ± 0.6 | 2.0 ± 0.6
CNC(=O)C(N)B(O)O -> C/N=C(/O)C(N)B(O)O | 56.1 ± 0.6 | 19.2 ± 0.6
CNC(=O)C(N)B(O)O -> CN/C(O)=C(\N)B(O)O | 63.8 ± 0.7 | 19.3 ± 0.6
CNC(=O)C(N)B(O)O -> COC(=N)C(N)B(O)O | 83.6 ± 0.6 | 19.5 ± 0.6
CO/N=C/CBr -> CO.N#CCBr | 57.0 ± 2.0 | -21.8 ± 0.4
CO/N=C/CBr -> Br.C=C=NOC | 59.5 ± 2.0 | 34.6 ± 0.5
CO/N=C/CBr -> CON/C=C/Br | 66.6 ± 0.4 | 14.6 ± 0.4
CO/N=C/CBr -> CON/C=C\Br | 73.0 ± 0.4 | 13.0 ± 0.4
N#CN1SCCN=C1Cl -> C=N/C(Cl)=N/C#N.C=S | 41.3 ± 0.6 | 29.7 ± 0.6
N#CN1SCCN=C1Cl -> N=C=N/C(Cl)=N\CC=S | 57.4 ± 0.6 | 7.0 ± 0.6
N#CN1SCCN=C1Cl -> C#N.ClC1=NSCC=N1 | 66.5 ± 0.6 | 7.7 ± 0.6
N#CN1SCCN=C1Cl -> CC=[N+]=C(Cl)N([S-])C#N | 67.5 ± 0.6 | 28.0 ± 0.6
N#CN1SCCN=C1Cl -> C=C/N=C(/Cl)N(S)C#N | 70.1 ± 2.1 | 21.4 ± 0.6
C=C1BC1C(=O)SCC -> C=C1BC=C(SCC)O1 | 19.6 ± 0.7 | -34.2 ± 0.7
C=C1BC1C(=O)SCC -> C=C.C=C1BC1C(O)=S | 56.6 ± 0.6 | 30.2 ± 0.6
C#CSCOC.NC1=C(CCl)C1 -> COC[S+]1[C-]=CC2(N)CC12CCl | 25.6 ± 0.9 | -18.0 ± 0.8
CC(C)(C)CNC(=O)CN -> CC(C)(C)C/N=C(/O)CN | 57.5 ± 0.7 | 18.2 ± 0.7
CC(C)(C)CNC(=O)CN -> CC(C)(C)C[NH2+]/C([O-])=C\N | 80.5 ± 0.7 | 40.8 ± 0.7
CC(C)(C)CNC(=O)CN -> CC1(C)CNC(O)(CN)C1 | 82.3 ± 0.7 | 11.9 ± 0.7
CC(C)(C)CNC(=O)CN -> C=NC(=O)CN.CC(C)C | 101.4 ± 0.7 | 36.7 ± 0.7
CC(C)(C)CNC(=O)CN -> CC(C)(C)CN=C=O.CN | 104.6 ± 0.7 | 21.5 ± 0.7